Isomers, calculated energies in kJ/mol (electronic energies, gas phase; best shapes found; from a machine-learned potential, ±3 kJ/mol)

COC1C(=O)OC([O-])=C1c1ccc(Cl)cc1 < COC(=O)/C=C(\C(=O)[O-])c1ccc(Cl)cc1 < [CH2-][OH+]C1C(=O)OC([O-])=C1c1ccc(Cl)cc1
0, 8, 319

---

CC1=C([SiH2]O)CC1=C=O < C=C([SiH2]O)C(C)=C=C=O < CC1=C(C=O)C/C1=[SiH]/O < C=C=C(CC#CO)[SiH2]O
0, 27, 66, 151